Isomers by computed energy, kJ/mol (gas phase, no zero-point energy; best shapes found; from a machine-learned potential, ±1.8 kJ/mol)

CC1(C)C[C@@H](Br)[C@@H]2CC[C@@H]21 < C=C(C)CC(Br)C(=C)CC < C=C(C)CC(Br)C1CCC1
0, 47, 64

FCC=C=CBr ≈ C#CC(F)CBr < C#CC(Br)CF < F/C=C1\CC1Br
0, 0, 1, 19

C=CC1=C(CC)C(=O)C1=O < CCC1=C=CCOC1=C=O < C=C=CC1(CC)C(=O)C1=O < CCC1=C(C=O)OCC#C1
0, 237, 262, 273

CS(=O)(=O)CCBr < CS(=O)(O)=CCBr < C=S(=O)(O)CCBr
0, 172, 191